Easiest reactions found, calculated (electronic energies, gas phase; products apart; closed-shell steps only)

Start: OCN1CCCO1

| product | barrier (kJ/mol) | reaction energy (kJ/mol) |
|---|---|---|
| C1CNOC1.C=O | 178 ± 2 | 84 ± 2 |
| O/C=N/CCCO | 239 ± 9 | -155 ± 2 |
| ON1CCCOC1 | 305 ± 2 | -9 ± 2 |
| OC[NH+]1CC[CH-]O1 | 316 ± 2 | 305 ± 2 |


Start: Cc1ccc(N2CCCO2)cc1

| product | barrier (kJ/mol) | reaction energy (kJ/mol) |
|---|---|---|
| CC1=CC/C(=N/CCC=O)C=C1 | 253 ± 9 | -30 ± 4 |
| C[C@@H]1C=C[C@]2(C=C1)[C@H]1CCON12 | 380 ± 4 | 163 ± 4 |


Start: CC(=O)ON1CCCO1

| product | barrier (kJ/mol) | reaction energy (kJ/mol) |
|---|---|---|
| C1=NOCC1.CC(=O)O | 111 ± 3 | -110 ± 3 |
| CC(=O)OCCCN=O | 184 ± 3 | -66 ± 3 |


Start: C=C(C)N1CCCO1

| product | barrier (kJ/mol) | reaction energy (kJ/mol) |
|---|---|---|
| CC(C)=NCCC=O | 157 ± 2 | -162 ± 2 |
| CC1=NCCCOC1 | 196 ± 9 | -140 ± 2 |
| C=O.CC1=NCCC1 | 257 ± 9 | -116 ± 2 |
| C=CCON=C(C)C | 274 ± 3 | -2 ± 2 |
| CC1=CN1CCCO | 342 ± 9 | 104 ± 2 |